Computed reactions, easiest found (gas phase, electronic energies; products apart)

C=C=C(C)C(P)Cl
→ C=C[C@@]1(C)P[C@H]1Cl: Ea = 1.48 ± 0.02 eV   ΔE -0.57 ± 0.02 eV
→ CC#CC.P=CCl: Ea = 1.93 ± 0.02 eV   ΔE 0.93 ± 0.02 eV
→ C=C=C(C)C=P.Cl: Ea = 1.95 ± 0.02 eV   ΔE 0.48 ± 0.02 eV  (loss of hydrogen chloride)
→ C#C/C(C)=C\P.Cl: Ea = 2.10 ± 0.02 eV   ΔE 0.62 ± 0.02 eV  (loss of hydrogen chloride)

C=C1[SiH2]OCC(=O)S1
→ O=C1CO[SiH2]C(=S)C1: Ea = 2.24 ± 0.03 eV   ΔE 0.20 ± 0.02 eV  ([1,3] shift of a group)
→ CC1=[S+]C([O-])=CO[SiH2]1: Ea = 2.69 ± 0.09 eV   ΔE 1.73 ± 0.09 eV  ([1,5] hydrogen shift)
→ C=C1[SiH2]OC=C(O)S1: Ea = 2.96 ± 0.02 eV   ΔE 0.68 ± 0.02 eV  ([1,3] hydrogen shift)
→ C=C(S)[SiH2]OC=C=O: Ea = 3.02 ± 0.03 eV   ΔE 1.54 ± 0.02 eV
→ C#C[SiH2]OCC(O)=S: Ea = 3.04 ± 0.02 eV   ΔE 1.14 ± 0.02 eV
→ C#C[SiH2]OCC(=O)S: Ea = 3.29 ± 0.02 eV   ΔE 1.00 ± 0.02 eV

O=C1CNCO/C1=N/CO
→ OC12CNCOC1=NCO2: Ea = 1.51 ± 0.03 eV   ΔE -0.51 ± 0.03 eV